Computed reactions and their energies (electronic energies, gas phase; products apart; ±0.6 kcal/mol)

Reactions of CCC(=C=CO)C(C)N
→ CC/C(=C\C=O)C(C)N: energy change -24 kcal/mol  ([1,3] hydrogen shift)
→ CC=N.CCC#CCO: energy change 21 kcal/mol
→ C=C.CC(N)C#CCO: energy change 30 kcal/mol  (loss of ethylene)
→ C=CN.CCC#CCO: energy change 24 kcal/mol
→ C=CC(=C=CO)CC.N: energy change 13 kcal/mol  (loss of ammonia)
→ CCC1=C[C@H](O)N[C@@H]1C: energy change -32 kcal/mol
→ CC.CC(N)C#CC=O: energy change 15 kcal/mol  (loss of ethane)
→ CC=N.CCC=C=CO: energy change 19 kcal/mol